Substitution at silicon, calculated (gas phase, no zero-point energy; relative to the pair in contact; products in contact; ±0.7 kcal/mol)

(barrier, reaction energy; kcal/mol)
C[Si](C)(C)Cl.[Br-] → C[Si](C)(C)Br.[Cl-]: 20, 9
C[Si](C)(Cl)CC1CCC1.[OH-] → C[Si](C)(O)CC1CCC1.[Cl-]: 1, -59
C[Si](C)(C)C[Si](C)(C)Cl.[Cl-] → C[Si](C)(C)Cl.[CH2-][Si](C)(C)Cl: 42, 36
C[Si](C)(Cl)Cc1ccc(Cl)cc1.[Br-] → C[Si](C)(Cl)Br.[CH2-]c1ccc(Cl)cc1: 52, 43
CSC[Si](C)(C)Cl.[Br-] → CSC[Si](C)(C)Br.[Cl-]: 23, 12
C[Si](C)(Cl)C[N+](=O)[O-].[Br-] → C=[N+]([O-])[O-].C[Si](C)(Cl)Br: 31, 28
C#CC[Si](C)(C)Cl.[Br-] → C#CC[Si](C)(C)Br.[Cl-]: 17, 8
C[Si](C)(Cl)CC(F)F.[Br-] → C[Si](C)(Br)CC(F)F.[Cl-]: 15, 7
C[Si](C)(Cl)Cc1ccco1.[Br-] → C[Si](C)(Br)Cc1ccco1.[Cl-]: 16, 7